Isomers by computed energy, kcal/mol (gas phase, electronic energies; best shapes found; ±0.8 kcal/mol)

isomer,energy
CC[C@@H]1NC(=O)C(=O)[C@@H](C)O1,0
COC1=NCCOC(C)C1=O,26
COC(=N)C1=C(C)OCCO1,28
C=COC(C)C(=O)C(=N)OC,33
C/C=C(/OCC=O)C(=N)OC,41